Calculated reactions, lowest barriers found (electronic energies, gas phase; reactants and products apart; closed-shell steps only; from a machine-learned potential)

Start: C/C=C(\S)NC(C)C
* C/C=C(\[S-])[NH2+]C(C)C, barrier 128 ± 2 kJ/mol, reaction energy +55 ± 2 kJ/mol
* CCC(=S)NC(C)C, barrier 186 ± 2 kJ/mol, reaction energy -81 ± 2 kJ/mol
* CC/C(S)=N/C(C)C, barrier 241 ± 2 kJ/mol, reaction energy -37 ± 2 kJ/mol
* CC=C=NC(C)C.S, barrier 284 ± 2 kJ/mol, reaction energy +102 ± 2 kJ/mol
* C/C=C(/N)S.C=CC, barrier 325 ± 2 kJ/mol, reaction energy +84 ± 2 kJ/mol

Start: CCC1=CC(=N)C1(C)OF
* CCC1=CC(=N)OC1(C)F, barrier 96 ± 3 kJ/mol, reaction energy -468 ± 3 kJ/mol
* CC/C(=C/C(=N)F)C(C)=O, barrier 127 ± 9 kJ/mol, reaction energy -410 ± 3 kJ/mol
* CCC1=CC(=N)C(C)(F)O1, barrier 142 ± 3 kJ/mol, reaction energy -436 ± 3 kJ/mol
* CCC(F)(C=C=N)C(C)=O, barrier 184 ± 9 kJ/mol, reaction energy -348 ± 3 kJ/mol

Start: CC[C@@]1(Br)O[C@H](C)SN(C)O1
* CCC1(Br)OC(C)/S(=N/C)O1, barrier 121 ± 3 kJ/mol, reaction energy -56 ± 3 kJ/mol

Start: CCCCC(CCl)COC
* C=C(CCCC)COC.Cl, barrier 257 ± 3 kJ/mol, reaction energy +79 ± 3 kJ/mol
* C=C(CCl)CCCC.CO, barrier 299 ± 3 kJ/mol, reaction energy +69 ± 3 kJ/mol
* CCCC/C=C/Cl.COC, barrier 375 ± 9 kJ/mol, reaction energy +113 ± 3 kJ/mol
* C.CCCCC(C=O)CCl, barrier 384 ± 9 kJ/mol, reaction energy +5 ± 3 kJ/mol
* C=O.CCCCC(C)CCl, barrier 386 ± 9 kJ/mol, reaction energy +38 ± 3 kJ/mol

Start: COCC(F)(Br)/C=C\F
* COC/C(F)=C/C(F)Br, barrier 183 ± 9 kJ/mol, reaction energy -9 ± 3 kJ/mol
* Br.CO/C=C(F)\C=C/F, barrier 193 ± 3 kJ/mol, reaction energy +72 ± 3 kJ/mol
* COC/C(Br)=C\C(F)F, barrier 268 ± 3 kJ/mol, reaction energy -27 ± 3 kJ/mol
* CO[C@@H](Br)[C@@H](F)/C=C\F, barrier 272 ± 3 kJ/mol, reaction energy -18 ± 3 kJ/mol
* CO/C=C(Br)\C=C/F.F, barrier 275 ± 3 kJ/mol, reaction energy +40 ± 3 kJ/mol
* CO/C=C(Br)/C=C\F.F, barrier 281 ± 3 kJ/mol, reaction energy +41 ± 3 kJ/mol
* CO[C@@H]1[C@@H](CF)[C@]1(F)Br, barrier 306 ± 3 kJ/mol, reaction energy +47 ± 3 kJ/mol

Start: CC(C)=C(C=O)NC(C)(C)F
* C=C(C)F.CC(C)C(=N)C=O, barrier 274 ± 3 kJ/mol, reaction energy +110 ± 3 kJ/mol
* CC(C)=C=NC(C)(C)F.[C-]#[O+].[H][H], barrier 348 ± 3 kJ/mol, reaction energy +180 ± 3 kJ/mol
* CC1(F)CC(C)(C)/C(=C\O)N1, barrier 378 ± 3 kJ/mol, reaction energy -21 ± 3 kJ/mol

Start: C=NC#CPC.C[C@@H]1C2=N[C@]21Cl
* C=N[C]/C(PC)=C1\N=C(Cl)C1C, barrier 15 ± 4 kJ/mol, reaction energy -246 ± 4 kJ/mol
* C=N/C(=C\PC)N1C2=C(C)C21Cl, barrier 104 ± 4 kJ/mol, reaction energy -109 ± 4 kJ/mol

Start: CC1=CN=NC1.O=C=C=CNO
* C[C@@]12C=NN(C1)[C@@H](NO)C2=C=O, barrier 66 ± 4 kJ/mol, reaction energy -92 ± 4 kJ/mol
* C[C@@]12C=NN(C1)[C@H](NO)C2=C=O, barrier 84 ± 4 kJ/mol, reaction energy -87 ± 4 kJ/mol
* Cc1cnn(/C(C=O)=C\NO)c1, barrier 171 ± 4 kJ/mol, reaction energy -246 ± 4 kJ/mol